Loss of acetic acid: 6 computed examples (gas phase, no zero-point energy; products apart; closed-shell steps only; machine-learned potential, ±0.6 kcal/mol)

barrier, reaction energy in kcal/mol
CC(=O)O[C@@H]1C[C@@H]1S>>CC(=O)O.SC1C=C1  61  37
CC(=O)OC1CC1>>C1=CC1.CC(=O)O  64  40
CN(/C=N/C=O)C(C)(O)O>>C/N=C/NC=O.CC(=O)O  10  -1
CC(=O)OC(N)CN(C)C>>CC(=O)O.CN(C)CC=N  25  16
CCC(N)OC(C)=O>>C/C=C/N.CC(=O)O  37  19
CC(=O)OCC(N)S(C)(=O)=O>>C=C(N)S(C)(=O)=O.CC(=O)O  55  13